OC[SiH3] with 9 partners: lowest computed barriers found (electronic energies, gas phase; reactants and products apart; closed-shell steps only; machine-learned potential, ±0.5 kcal/mol)

| partner | products | barrier (kcal/mol) | reaction energy (kcal/mol) |
|---|---|---|---|
| formonitrile oxide | C=NO[SiH2]CO | 19 | -59 |
| nitrone | CN(O)COC[SiH3] | 22 | -17 |
| formic acid | OCO[SiH2]CO | 31 | -30 |
| 1-methoxybutadiene | C/C=C\C(OC)[SiH2]CO | 34 | -21 |
| silane | [H][H].[SiH3]CO[SiH3] | 35 | -17 |
| acetic acid | CC(O)(O)OC[SiH3] | 37 | -1 |
| furan | OC[SiH2]C1C=CCO1 | 37 | -7 |
| methanethiol | CO.CS[SiH3] | 54 | -18 |
| trimethylphosphine | CP(C)C[SiH2]CO.[H][H] | 73 | 3 |